Computed reactions, easiest found (gas phase, no zero-point energy; products apart; closed-shell steps only; machine-learned potential)

product, barrier, reaction energy (kcal/mol)

Start: O=NC(=O)[C@H]1C[C@H]1Cl
O=[N+]1C([O-])=CCC1Cl	43 ± 2	-9 ± 2  ([1,3] shift of a group)
O=[NH+]/C([O-])=C1\CC1Cl	56 ± 2	31 ± 2  ([1,3] hydrogen shift)
O=NC(=O)/C=C\CCl	59 ± 2	-7 ± 2
O=N/C(O)=C1\CC1Cl	74 ± 2	11 ± 2  ([1,3] hydrogen shift)
Cl.O=NC(=O)C1C=C1	83 ± 2	40 ± 2  (loss of hydrogen chloride)
Start: COC(=O)C(O)(Cc1ccc(F)cc1)OC
CO.COC(=O)Cc1ccc(F)cc1.[C-]#[O+]	52 ± 1	15 ± 1
COC(=O)[C@]1(OC)C[C@]2(C=CC(F)=CC2)O1	80 ± 1	42 ± 1
Start: COC(O)(CS(C)(=O)=O)C(N)=O
C=S(C)(=O)O.COC(=O)C(N)=O	49 ± 1	52 ± 1
C=S(=O)(O)CC(O)(OC)C(N)=O	67 ± 1	44 ± 1  ([1,3] hydrogen shift)
CO/C(=C\S(C)(=O)=O)C(N)=O.O	78 ± 1	28 ± 1  (loss of water)
COC(C)(O)C(=O)NS(C)(=O)=O	110 ± 2	8 ± 1
Start: C/C=C1\C(F)C1(C)C
C=C(C)/C(=C/C)CF	56 ± 1	-19 ± 1
CC=C=CC(C)(C)F	57 ± 1	-12 ± 1
C=C(C)C(F)/C=C/C	58 ± 1	-19 ± 1
C=CC1=CC1(C)C.F	73 ± 1	22 ± 1  (loss of hydrogen fluoride)
Start: C=CC/C(C)=N/C(C)=C\C
C=CCC(=C)/N=C(/C)CC	46 ± 1	2 ± 1  ([1,5] hydrogen shift)
C=C/C=C(/C)N/C(C)=C\C	62 ± 1	2 ± 1  ([1,3] hydrogen shift)
C=CCC1(C)CCC(C)=N1	74 ± 1	-19 ± 1
Start: CB[C@]1(OC)CO[C@@H]1C
C=O.CB/C(=C\C)OC	47 ± 1	6 ± 1  (retro-[2+2] cycloaddition)
C=CC(BC)(CO)OC	66 ± 1	-6 ± 1
Start: COC(=O)C(O)(CN(C)C)OC
CO.COC(=O)C(=O)CN(C)C	44 ± 1	13 ± 1  (loss of methanol)
CO[C@]1(O)O[C@]1(CN(C)C)OC	47 ± 1	26 ± 1
CN(C)C.COC(=O)C(=O)OC	88 ± 1	2 ± 1
Start: [BH3-]C1C=CO/C1=C/C#[O+]
BC1C=CO/C1=C/C=O	6 ± 1	-13 ± 1  ([1,5] hydrogen shift)
O=C=C[BH2-]C1=[O+]CC=C1	34 ± 1	-6 ± 1